Calculated reactions, lowest barriers found (gas phase, no zero-point energy; products apart; machine-learned potential, ±0.6 kcal/mol)

{"reactant": "NCO/C(=C\\S)NS", "reactions_kcal_mol": [{"product": "C=N.O=C(CS)NS", "reaction_energy": -4.4, "barrier": 27.0}, {"product": "NC[SH+]/C=C(\\[O-])NS", "reaction_energy": 11.2, "barrier": 36.6, "type": "[1,4] shift of a group"}, {"product": "NCC(S)C(=O)NS", "reaction_energy": -29.4, "barrier": 40.5, "type": "[1,3] shift of a group"}, {"product": "NCO/C(CS)=N\\S", "reaction_energy": -12.0, "barrier": 54.2, "type": "[1,3] hydrogen shift"}]}